Computed reactions, easiest found (gas phase, electronic energies; from a machine-learned potential)

reaction, reaction energy, barrier (kcal/mol)
C#CN1C(=C)C=C1C>>C#C/N=C(\C)C=C=C,-5.3 ± 0.6,27.2 ± 0.6
C#CN1C(=C)C=C1C>>C#C/N=C(/C)C=C=C,-8.6 ± 0.6,42.1 ± 0.6
C#CN1C(=C)C=C1C>>C=C=CC(=C)N=C=C,-12.8 ± 0.6,47.0 ± 0.6
C#CN1C(=C)C=C1C>>CC1=[N+]2[C-]=CCC2=C1,45.1 ± 0.6,59.3 ± 2.1